[1,5] shift of a group, calculated barrier and reaction energy (gas phase, no zero-point energy; closed-shell steps only; machine-learned potential, ±0.7 kcal/mol)

(barrier, reaction energy; kcal/mol)
C=NC(F)=C=C(S)OC>>COC/N=C(/F)C#CS  42.2  -5.0
NC1(C=O)C=NC=CN1>>NC1=CN=CC(C=O)N1  44.5  -0.8
C=C=C(O)/C=C(/F)OC>>C=C(C)/C(O)=C\C(=O)F  45.0  -52.5
CCCC1(C)C(Cl)=CC=C1Br>>CCCC1=C(Br)C=CC1(C)Cl  49.6  0.7
CC(C)CN(C)C(=O)C[N+](=O)[O-]>>C/N=C(\[O-])C[N+](=O)OCC(C)C  91.1  61.1
COCCN(C)C(=O)CS(C)=O>>C/N=C(/[O-])C[S+](C)OCCOC  93.3  56.9